Computed activation energies (gas phase, electronic energies; closed-shell steps only)

{
 "reactant": "C=CC(N)CNPCC",
 "reactions_kcal_mol": [
  {
   "product": "C/C=C\\N.C=NPCC",
   "barrier": 53,
   "error": 1
  },
  {
   "product": "C/C=C/N.C=NPCC",
   "barrier": 53,
   "error": 1
  },
  {
   "product": "C=[C-]C([NH3+])CNPCC",
   "barrier": 73,
   "error": 1,
   "type": "[1,3] hydrogen shift"
  },
  {
   "product": "C=CC(=C)N.CCPN",
   "barrier": 80,
   "error": 1
  },
  {
   "product": "C=CCN.C=NPCC",
   "barrier": 102,
   "error": 1
  }
 ]
}

{
 "reactant": "C#CCCC(=O)CC(C)(C)C",
 "reactions_kcal_mol": [
  {
   "product": "C#CC/C=C(\\O)CC(C)(C)C",
   "barrier": 74,
   "error": 1,
   "type": "[1,3] hydrogen shift"
  },
  {
   "product": "CC(C)(C)CC1=CCC=CO1",
   "barrier": 86,
   "error": 1
  },
  {
   "product": "C#CCC=C=O.CC(C)(C)C",
   "barrier": 95,
   "error": 1
  },
  {
   "product": "C#C.C=CC(=O)CC(C)(C)C",
   "barrier": 108,
   "error": 1,
   "type": "loss of acetylene"
  }
 ]
}

{
 "reactant": "NOC1(OBr)CC1=S",
 "reactions_kcal_mol": [
  {
   "product": "NOC(=O)C[C]SBr",
   "barrier": 13,
   "error": 2
  }
 ]
}

{
 "reactant": "CCCC(C)OC[SiH3]",
 "reactions_kcal_mol": [
  {
   "product": "C=CCCC.OC[SiH3]",
   "barrier": 68,
   "error": 1
  },
  {
   "product": "C/C=C\\CC.OC[SiH3]",
   "barrier": 70,
   "error": 1
  }
 ]
}

{
 "reactant": "C=C/C(=N\\C)C(C)(C=C)CCl",
 "reactions_kcal_mol": [
  {
   "product": "CN=C=CCC/C=C(\\C)CCl",
   "barrier": 41,
   "error": 1,
   "type": "[3,3] sigmatropic shift"
  },
  {
   "product": "C=C[C@@]1(N=C)[C@H](C)[C@]1(C)CCl",
   "barrier": 52,
   "error": 1
  },
  {
   "product": "C=C/C(C)=C/Cl.CC=C=NC",
   "barrier": 67,
   "error": 1
  },
  {
   "product": "C=C=C1N(C)CCC1(C)CCl",
   "barrier": 76,
   "error": 2
  },
  {
   "product": "C=C=C(C)CCl.CC=C=NC",
   "barrier": 77,
   "error": 1
  }
 ]
}

{
 "reactant": "C=C(CC)C(=C)NC",
 "reactions_kcal_mol": [
  {
   "product": "CCC1=C(NC)CC1",
   "barrier": 45,
   "error": 1,
   "type": "ring closure (ring of 4)"
  },
  {
   "product": "C=[NH+][C-](C)C(=C)CC",
   "barrier": 50,
   "error": 1,
   "type": "[1,4] hydrogen shift"
  },
  {
   "product": "C=C(CC)/C(C)=N\\C",
   "barrier": 62,
   "error": 1,
   "type": "[1,3] hydrogen shift"
  },
  {
   "product": "CCC1(C)C/C1=N\\C",
   "barrier": 66,
   "error": 2
  },
  {
   "product": "C=C(NC)C1(C)CC1",
   "barrier": 80,
   "error": 2
  }
 ]
}